Calculated reactions, lowest barriers found (gas phase, no zero-point energy; relative to separate molecules; machine-learned potential, ±4 kJ/mol)

Reactant: CC1=C(N)P1.Cc1[nH][nH]ooc1O
Product: C[C@@H]1P[C@@]1(N)[C@@]1(C)NNOOC1=O
Barrier: 54 kJ/mol
Reaction energy: -216 kJ/mol